[R]C=C=C with formic acid (addition): calculated barriers for 8 substituents R (electronic energies, gas phase; relative to separate molecules; lowest routes found; ±0.6 kcal/mol)

R = ethyl: C=C=CCC.O=CO → CCC#CCC(O)O

barrier, kcal/mol
C=C=CCC.O=CO → CCC#CCC(O)O: 37.9
C=C=CSC.O=CO → CSC#CCC(O)O: 39.3
C=C=CS.O=CO → OC(O)CC#CS: 39.5
C=C=CN.O=CO → NC#CCC(O)O: 39.8
C=C=CCCl.O=CO → OC(O)CC#CCCl: 40.4
C=C=CCF.O=CO → OC(O)CC#CCF: 40.9
C=C=CC(F)F.O=CO → OC(O)CC#CC(F)F: 42.4
C=C=CCl.O=CO → OC(O)CC#CCl: 43.5